Substituent effects on [R]CC(=O)ON=C, computed (gas phase, no zero-point energy; products apart; closed-shell steps only; lowest routes found; from a machine-learned potential)

R = cyano: C=NOC(=O)CC#N → C=[NH+][O-].N#CC=C=O

| R | barrier (kcal/mol) | reaction energy (kcal/mol) |
|---|---|---|
| formyl | 43.0 ± 0.6 | 36.4 ± 0.6 |
| methylsulfinyl | 44.8 ± 0.6 | 43.1 ± 0.6 |
| cyano | 45.3 ± 0.6 | 41.6 ± 0.6 |
| ethynyl | 47.8 ± 0.6 | 41.0 ± 0.6 |
| 2-thienyl | 50.5 ± 0.8 | 42.4 ± 0.8 |
| 4-(trifluoromethyl)phenyl | 50.6 ± 1.1 | 41.3 ± 1.1 |
| oxiranyl | 52.5 ± 0.6 | 44.4 ± 0.6 |
| bromo | 52.7 ± 0.5 | 48.0 ± 0.5 |
| dimethylamino | 54.7 ± 0.6 | 48.2 ± 0.6 |
| ethyl | 55.0 ± 0.6 | 45.5 ± 0.6 |
| methyl | 55.5 ± 0.5 | 45.8 ± 0.5 |
| methoxy | 56.8 ± 0.6 | 53.2 ± 0.6 |
| tert-butyl | 57.5 ± 0.7 | 44.5 ± 0.7 |